Easiest reactions found, calculated (gas phase, electronic energies; reactants and products apart; closed-shell steps only; from a machine-learned potential)

{"reactant": "Cl.N#CCS", "reactions_ev": [{"product": "N=C(Cl)CS", "barrier": 1.59, "reaction_energy": -0.26, "error": 0.02, "type": "addition"}, {"product": "N#CCCl.S", "barrier": 3.09, "reaction_energy": 0.24, "error": 0.02}]}

{"reactant": "C[C@@H](N)[C@@]1(C)CO1", "reactions_ev": [{"product": "C=C(CO)C(C)N", "barrier": 2.61, "reaction_energy": -0.3, "error": 0.02}, {"product": "C/C(N)=C(/C)CO", "barrier": 2.74, "reaction_energy": -0.52, "error": 0.02}, {"product": "C.CC1(C=N)CO1", "barrier": 3.67, "reaction_energy": 0.81, "error": 0.09, "type": "loss of methane"}]}

{"reactant": "CO/C(C)=C\\C1CCN1CF", "reactions_ev": [{"product": "COC(C)/C=C/CC/N=C/F", "barrier": 2.32, "reaction_energy": -0.37, "error": 0.03}, {"product": "COC(C)/C=C/CC/N=C\\F", "barrier": 2.42, "reaction_energy": -0.41, "error": 0.03}, {"product": "C=C(/C=C/CCNCF)OC", "barrier": 3.0, "reaction_energy": -0.4, "error": 0.03}, {"product": "CO/C(C)=[C-]\\C1CC[NH+]1CF", "barrier": 3.15, "reaction_energy": 2.94, "error": 0.03, "type": "[1,3] hydrogen shift"}, {"product": "CC(=O)/C=C\\CCN(C)CF", "barrier": 3.23, "reaction_energy": -0.98, "error": 0.03}]}

{"reactant": "Br.CC(=O)CS", "reactions_ev": [{"product": "CC(O)(Br)CS", "barrier": 0.58, "reaction_energy": -0.58, "error": 0.02}, {"product": "CC(=O)Br.CS", "barrier": 2.22, "reaction_energy": -0.07, "error": 0.02}, {"product": "CC(=O)CBr.S", "barrier": 2.51, "reaction_energy": 0.09, "error": 0.02}]}

{"reactant": "O[C@@H]1NSC2=C=C(Br)OC[C@@H]21", "reactions_ev": [{"product": "C=CC(O)NSC#CC(=O)Br", "barrier": 1.26, "reaction_energy": -0.25, "error": 0.03}, {"product": "NSC1=C=C(Br)OCC1C=O", "barrier": 1.8, "reaction_energy": 0.28, "error": 0.03}, {"product": "BrC1=C=C2SN=CC2CO1.O", "barrier": 2.41, "reaction_energy": 0.27, "error": 0.04, "type": "loss of water"}, {"product": "O=CNSC1=CCOC(Br)=C1", "barrier": 2.42, "reaction_energy": -1.83, "error": 0.03}]}

{"reactant": "C=CCCS.O=CO", "reactions_ev": [{"product": "CC(CCS)OC=O", "barrier": 1.49, "reaction_energy": -0.81, "error": 0.03, "type": "addition"}, {"product": "O=COCCCCS", "barrier": 1.64, "reaction_energy": -0.66, "error": 0.02, "type": "addition"}, {"product": "OC(O)C/C=C/CS", "barrier": 1.78, "reaction_energy": -0.1, "error": 0.03, "type": "addition"}, {"product": "C=CCCSC(O)O", "barrier": 1.83, "reaction_energy": 0.15, "error": 0.02, "type": "addition"}, {"product": "OC(O)C/C=C\\CS", "barrier": 1.98, "reaction_energy": -0.06, "error": 0.02, "type": "addition"}, {"product": "C=CCCSC=O.O", "barrier": 2.05, "reaction_energy": 0.1, "error": 0.02}]}